Isomers by computed energy, kcal/mol (gas phase, no zero-point energy; best shapes found)

C=CC(=C)/C(C)=C/O < CC(C=O)C1=CCC1 < C/C(=C\O)C1=CCC1 < C/C(CO)=C1\C=CC1 < C/C(CO)=C1/C=CC1
0.0, 2.6 ± 0.3, 4.7 ± 0.3, 12.4 ± 0.3, 12.5 ± 0.3

CC(=O)NCC(O)C#N < C[C@]1(O)NC[C@H](C#N)O1 < C/C(O)=N\CC(O)C#N < CC(=O)N1CC(O)C1=N < CC1(O)N=C=C(O)CN1
0.0, 12.9 ± 0.6, 14.0 ± 0.6, 18.2 ± 0.6, 65.5 ± 0.7